Isomers by computed energy, kcal/mol (electronic energies, gas phase; best shapes found; machine-learned potential, ±0.9 kcal/mol)

| isomer | energy |
|---|---|
| C[Si](C)(C)COCOCS(C)(=O)=O | 0 |
| C=S(=O)(O)COCOC[Si](C)(C)C | 49 |
| C[Si](C)(C)COCOC=S(C)(=O)O | 53 |